Reactions found by calculation (gas phase, no zero-point energy; relative to separate molecules; machine-learned potential, ±0.8 kcal/mol)

C1=NO[CH:3]=[N:4]S1.OCC(=[CH2:1])[SH:2] → OCC([CH2:1][CH:3]1ON=CS[NH:4]1)=[S:2] (addition): broken S2–H5; formed C1–C3, H5–N4; Ea = 20 kcal/mol; reaction energy -20 kcal/mol

C1=NS[CH:3]=[N:4]O1.OCC(=[CH2:1])[SH:2] → OCC([CH2:1][CH:3]1SN=CO[NH:4]1)=[S:2] (addition): broken S2–H5; formed C1–C3, H5–N4; Ea = 25 kcal/mol; reaction energy -17 kcal/mol